Calculated reactions, lowest barriers found (gas phase, no zero-point energy; products apart; machine-learned potential, ±2 kJ/mol)

From OCCc1ccc(C2CCC2)o1

| product | barrier (kJ/mol) | reaction energy (kJ/mol) |
|---|---|---|
| C=C1CC=C(C2CCC2)O1.C=O | 216 | +150 |
| OCC=C=C/C=C(\O)C1CCC1 | 354 | +154 |
| O=C(CC#CCCO)C1CCC1 | 441 | +126 |